Computed activation energies (gas phase, electronic energies; relative to the pair in contact; from a machine-learned potential, ±0.5 kcal/mol)

Start: CC#[O+].O/C=C/CF

| product | barrier (kcal/mol) | kind |
|---|---|---|
| C=CC=[OH+].CC(=O)F | 3 | halogen transfer |
| CC(=[OH+])C(C=O)CF | 5 | addition |
| CC(=[OH+])O/C=C/CF | 33 | addition |

Start: O/C=C/c1ccco1.[NH4+]

| product | barrier (kcal/mol) | kind |
|---|---|---|
| N.O/C=C/C1=[O+]CC=C1 | 12 | hydrogen transfer between molecules |
| N.OC/C=C1/C=CC=[O+]1 | 28 | hydrogen transfer between molecules |

Start: O/C=C/CF.[NH4+]

| product | barrier (kcal/mol) | kind |
|---|---|---|
| C=CC=[OH+].F.N | 11 | loss of ammonia |

Start: C=CO.[NH4+]

| product | barrier (kcal/mol) | kind |
|---|---|---|
| CC=[OH+].N | 18 | hydrogen transfer between molecules |
| C=C[NH3+].O | 64 |  |

Start: CC#C/C=C\O.[NH4+]

| product | barrier (kcal/mol) | kind |
|---|---|---|
| CC=C=CC=[OH+].N | 17 | hydrogen transfer between molecules |
| C/C([NH3+])=C\C=C/O | 35 | addition |

Start: O=C/C=C\O.[NH4+]

| product | barrier (kcal/mol) | kind |
|---|---|---|
| N.O=CCC=[OH+] | 24 | hydrogen transfer between molecules |
| [NH3+]C(O)/C=C\O | 28 | addition |

Start: N/C=C\O.[NH4+]

| product | barrier (kcal/mol) | kind |
|---|---|---|
| N.[NH3+]/C=C\O | 2 | hydrogen transfer between molecules |

Start: O/C=C\B(O)O.[N-]=[N+]=[N-]

| product | barrier (kcal/mol) | kind |
|---|---|---|
| OB(O)[C@H]1N=N[N-][C@H]1O | 39 | [3+2] cycloaddition |
| N#N.[NH-]O/C=C\B(O)O | 52 |  |
| [N-]=[N+]=NC(CO)[B-](=O)O | 63 | addition |